Computed reactions, easiest found (electronic energies, gas phase; products apart; closed-shell steps only; ±0.5 kcal/mol)

CC(CCl)N(C)O

| product | barrier (kcal/mol) | reaction energy (kcal/mol) |
|---|---|---|
| C=NC(C)CCl.O | 58 | -23 |
| C/N=C(\C)CCl.O | 61 | -24 |
| C=C(C)N(C)O.Cl | 62 | 16 |
| CC(CCl)[NH+](C)[O-] | 69 | 15 |
| C/N=C(/C)CCl.O | 74 | -23 |

---

NSC1CCC=C(N)NN1

| product | barrier (kcal/mol) | reaction energy (kcal/mol) |
|---|---|---|
| NSC1CCC=C([NH3+])[N-]N1 | 55 | 42 |

---

C=C=C([SiH3])/C=C(\F)CC

| product | barrier (kcal/mol) | reaction energy (kcal/mol) |
|---|---|---|
| C=CC(=[SiH2])/C=C(\F)CC | 52 | 8 |
| C=C/C([SiH3])=C\C(F)=C\C | 66 | -10 |
| C=C=C([SiH3])CC1(F)CC1 | 108 | 13 |